Lowest calculated barriers found (gas phase, no zero-point energy)

**CC12CCC(O)=C(C1)O2**
  C[C@]12CC[C@@]1(O)C(=O)C2   activation energy 107 ± 2 kJ/mol; energy change -159 ± 2 kJ/mol  ([1,3] shift of a group)
  C=C=C(O)CCC(C)=O   activation energy 193 ± 2 kJ/mol; energy change -132 ± 2 kJ/mol
  C[C@]12CC[C@](C=O)(C1)O2   activation energy 233 ± 8 kJ/mol; energy change -164 ± 2 kJ/mol